Computed reactions, easiest found (gas phase, no zero-point energy; products apart; closed-shell steps only; machine-learned potential, ±0.5 kcal/mol)

{"reactant": "CN(C#CN)CS", "reactions_kcal_mol": [{"product": "CN1[C]C(N)SC1", "barrier": 21.1, "reaction_energy": -9.9}, {"product": "C[NH+](C#CN)C[S-]", "barrier": 36.8, "reaction_energy": 29.8, "type": "[1,3] hydrogen shift"}, {"product": "CN([C]C=N)CS", "barrier": 71.8, "reaction_energy": 5.8, "type": "[1,2] hydrogen shift"}]}

* * *

{"reactant": "CN=C=C1CC[SiH2]C=C1C", "reactions_kcal_mol": [{"product": "C/N=C1/C2=C(C)C[SiH2]CC21", "barrier": 67.3, "reaction_energy": 27.9}]}

* * *

{"reactant": "CC(O)(Cl)B(N)O", "reactions_kcal_mol": [{"product": "C=C(O)B(N)O.Cl", "barrier": 33.0, "reaction_energy": 17.2, "type": "loss of hydrogen chloride"}, {"product": "CC(=O)B(N)O.Cl", "barrier": 35.5, "reaction_energy": 10.2, "type": "loss of hydrogen chloride"}, {"product": "C=C(Cl)B(N)O.O", "barrier": 73.5, "reaction_energy": 14.8, "type": "loss of water"}, {"product": "C.NB(O)C(=O)Cl", "barrier": 88.0, "reaction_energy": 4.1, "type": "loss of methane"}]}